Isomers by computed energy, kcal/mol (electronic energies, gas phase; best shapes found; ±0.7 kcal/mol)

isomer,energy
C[C@@H](Cl)[C@H]1CSCP1,0.0
C/C(=P\CS)C(C)Cl,18.1
C=C(PCS)C(C)Cl,20.6

isomer,energy
C[Si](C)(C)C[C@@H]1C=C[C@H](Br)S1,0.0
C[Si](C)(C)C(C=S)C/C=C\Br,16.6
C[Si](C)(C)C(C=S)C/C=C/Br,17.9
C=CC(Br)S/C=C/[Si](C)(C)C,21.0

isomer,energy
O=C=CC1(C(=O)Br)CC=N1,0.0
N=CCC(=C=C=O)C(=O)Br,2.6
C=C/N=C(/C#CO)C(=O)Br,26.3
O=C=C1N2CCC12C(=O)Br,29.4
O=C(Br)C1(C#CO)CC=N1,32.0
O=C=C1[C@@]2(CC=N2)[C@]1(O)Br,35.6

isomer,energy
C=C1[SiH2]OC=C(CC)C1=C,0.0
C=C1[SiH2]C(C=O)(CC)C1=C,38.1
C=C1C(=[SiH2])COC=C1CC,53.0

isomer,energy
C[C@@H]1OC(=O)C[C@@H]1S/C=C/C(F)(F)F,0.0
O=C1CC(S/C=C/C(F)(F)F)CCO1,4.3
O=C(O)C/C=C/CC(C=S)C(F)(F)F,6.7
C=CC(CC(=O)O)S/C=C/C(F)(F)F,8.9

isomer,energy
C#CC[C@@H]1CC[C@H](C=S)S1,0.0
C#CC/C=C/CC(S)C=S,20.4
C#CCC(C=C)S/C=C/S,22.5
C#C[C@@H]1[C@@H](C)[C@@H]1S/C=C/S,26.6